Calculated reactions (gas phase, electronic energies; relative to separate molecules; from a machine-learned potential, ±3 kJ/mol)

reactant: C#N.CC#CCN=C=N
product: CC#CCN(C#N)C=N
barrier: 117 kJ/mol

reactant: C#N.CC#CCN=C=N
product: C=C=C(C=N)CN=C=N
barrier: 139 kJ/mol

reactant: C#N.CC#CCN=C=N
product: CC#C/C=N/C(=N)C=N
barrier: 172 kJ/mol

reactant: C#N.CC#CCN=C=N
product: C=NC(C)=C=CN=C=N
barrier: 182 kJ/mol

reactant: C#N.CC#CCN=C=N
product: C=NN(C#N)CC#CC
barrier: 207 kJ/mol

reactant: C#N.CC#CCN=C=N
product: CC#CCN=C=NC=N
barrier: 251 kJ/mol